Retro-[2+1] cycloaddition, calculated reaction energy and barrier (gas phase, no zero-point energy; products apart)

(reaction energy, barrier; kcal/mol)
O=C1C2C3(F)N=P123 | FC12C=P1=N2.[C-]#[O+] | 11.3 ± 0.6 | 20.1 ± 0.5
SC1N=N1 | N#N.[CH]S | -6.8 ± 0.3 | 20.7 ± 0.3
C#C/C=C1/SC1=N | C#CC=C=S.[C-]#[NH+] | 18.8 ± 0.5 | 29.5 ± 0.5
C[C@@H]1OC[C@H]2C(=O)[C@@H]12 | CC1C=CCO1.[C-]#[O+] | -17.3 ± 0.3 | 37.4 ± 0.3
CC[C@@]1(C)O[C@@H]1SBr | CCC(C)=O.[CH]SBr | 26.4 ± 0.6 | 41.7 ± 0.6